Computed reactant, transition state and product (gas phase, electronic energies; ±0.4 kcal/mol)

C=C1CC2(C)OC1=C2C → C=C1CC(C)=C(C)C1=O (ring opening)

Reactant (Å):
C -1.167 0.228 2.559
C -0.879 -0.102 1.307
C 0.377 -0.827 0.731
C 0.001 -0.663 -0.790
C 0.842 -1.328 -1.834
O -1.392 -1.068 -0.696
C -1.513 0.199 -0.021
C -0.468 0.801 -0.735
C 0.231 2.085 -0.503
H -0.508 -0.052 3.369
H -2.068 0.773 2.800
H 1.289 -0.299 1.021
H 0.477 -1.879 1.004
H 0.424 -1.163 -2.823
H 0.887 -2.401 -1.643
H 1.856 -0.929 -1.804
H 1.304 1.923 -0.400
H 0.089 2.764 -1.344
H -0.145 2.576 0.397

Transition state (Å), 14.8 kcal/mol above it:
C -1.178 0.052 2.731
C -0.908 -0.196 1.455
C 0.260 -1.017 0.853
C 0.193 -0.553 -0.621
C 1.163 -1.088 -1.619
O -1.633 -0.895 -0.585
C -1.527 0.224 0.155
C -0.399 0.772 -0.583
C 0.067 2.107 -1.014
H -0.554 -0.348 3.518
H -2.027 0.656 3.014
H 1.215 -0.714 1.296
H 0.154 -2.096 0.962
H 0.832 -0.892 -2.634
H 1.308 -2.158 -1.484
H 2.130 -0.599 -1.470
H 1.149 2.130 -1.137
H -0.383 2.400 -1.965
H -0.223 2.856 -0.276

Product (Å), at -108.4 kcal/mol:
C -1.542 -0.809 2.524
C -0.844 -0.456 1.447
C 0.581 -0.766 1.083
C 0.760 -0.091 -0.257
C 2.069 -0.180 -0.958
O -2.549 0.816 0.283
C -1.420 0.371 0.343
C -0.355 0.546 -0.666
C -0.608 1.332 -1.905
H -1.117 -1.408 3.317
H -2.570 -0.488 2.611
H 1.291 -0.375 1.815
H 0.764 -1.841 1.003
H 2.042 0.273 -1.945
H 2.368 -1.223 -1.065
H 2.848 0.314 -0.373
H 0.285 1.442 -2.514
H -1.386 0.856 -2.502
H -0.979 2.323 -1.643

Bond lengths, start to saddle to product (Å; atoms in order): C4-O6 1.45, 1.86, 3.47